[R]C=C=O with N,N-dimethylvinylamine (addition): computed barriers for 6 substituents R (gas phase, electronic energies; relative to separate molecules; closed-shell steps only; lowest routes found; from a machine-learned potential, ±0.8 kcal/mol)

R = dimethylamino: C=CN(C)C.CN(C)C=C=O → CN(C)C#COCCN(C)C

R,barrier / kcal/mol,reaction energy / kcal/mol
dimethylamino,48.8,+17.5
cyclopropyl,54.2,+20.1
isopropyl,54.6,+20.2
trifluoromethyl,55.6,+24.1
fluoromethyl,58.5,+22.1
H,60.4,+23.8